[R]C=CO with formic acid (addition): computed barriers for 6 substituents R (gas phase, no zero-point energy; relative to separate molecules; lowest routes found; ±0.5 kcal/mol)

R = trimethylsilyl: C[Si](C)(C)/C=C/O.O=CO → C[Si](C)(C)/C=C/OC(O)O

barrier, kcal/mol
N/C=C/O.O=CO → N/C=C/OC(O)O: 36
O/C=C/CCl.O=CO → OC(O)O/C=C/CCl: 36
O/C=C/OC(F)(F)F.O=CO → OC(O)O/C=C/OC(F)(F)F: 36
CC(=O)/C=C/O.O=CO → CC(=O)/C=C/OC(O)O: 38
C[Si](C)(C)/C=C/O.O=CO → C[Si](C)(C)/C=C/OC(O)O: 39
O/C=C/CO.O=CO → OC/C=C/OC(O)O: 40